Loss of carbon monoxide: 12 computed examples (gas phase, no zero-point energy; products apart; closed-shell steps only; ±0.6 kcal/mol)

reaction energy in kcal/mol
COC(=O)BCOC(F)(F)F → COBCOC(F)(F)F.[C-]#[O+]: -22
CBC(N)=O → CBN.[C-]#[O+]: -22
COC(=O)BCC1CO1 → COBCC1CO1.[C-]#[O+]: -21
CC1=C2CC(C=C1)O2 → CC1=CC=CC1.[C-]#[O+]: -72
O=C1[SiH2]CS1 → C1[SiH2]S1.[C-]#[O+]: +4
N[SiH]1CCC1=O → N[SiH]1CC1.[C-]#[O+]: +17
CCC(=O)[SiH](N)OC(C)C → CC[SiH](N)OC(C)C.[C-]#[O+]: -1
[BH3-]N(C#[O+])C[N+](=O)[O-] → BNC[N+](=O)[O-].[C-]#[O+]: -33
CN/C(C(=O)F)=C(/C)[SiH2]C → CN/C(F)=C(/C)[SiH2]C.[C-]#[O+]: +11
N/C=N/CC(F)C(=O)F → N/C=N/CC(F)F.[C-]#[O+]: +8
C=C(C)CBOC(C)=O → C=C(C)CBOC.[C-]#[O+]: +21
O=C(O)CCBc1ccc(Cl)cc1 → OCCBc1ccc(Cl)cc1.[C-]#[O+]: +27